Reactions found by calculation (gas phase, no zero-point energy; reactants and products apart; closed-shell steps only; machine-learned potential)

[N-]=[N+:3]=[N:2][CH2:1]COc1ccccc1>>N#[N:3].c1ccc(OC[CH:1]=[NH:2])cc1
broken C1-H4, N2-N3; formed N2-H4
ΔE -50.0 ± 0.8 kcal/mol   activation energy 42.2 ± 2.2 kcal/mol

CC(=O)[C:4]#C[C:3](=O)[O:2][CH3:1]>>CC(=O)[CH:4]=C=[C:3]=O.[CH2:1]=[O:2]
broken C1-H5, O2-C3; formed C4-H5
ΔE 29.7 ± 0.4 kcal/mol   activation energy 54.5 ± 0.4 kcal/mol

COC(=O)C#CC([CH3:1])=[O:2]>>COC(=O)C#CC(=[CH2:1])[OH:2]
broken C1-H3; formed O2-H3
ΔE 8.4 ± 0.4 kcal/mol   activation energy 70.0 ± 0.4 kcal/mol

[N-]=[N+:4]=[N:3][CH:2](c1ccc(Cl)cc1)[CH3:1]>>Clc1ccc(/[CH:2]=[N:3]/[CH3:1])cc1.N#[N:4]
broken C1-C2, N3-N4; formed C1-N3
ΔE -48.5 ± 0.8 kcal/mol   activation energy 40.4 ± 2.2 kcal/mol

C[CH:1](c1ccc(Cl)cc1)[N:2]=[N+:3]=[N-]>>C[C:1](c1ccc(Cl)cc1)=[NH:2].N#[N:3]
broken C1-H4, N2-N3; formed N2-H4
ΔE -56.0 ± 0.8 kcal/mol   activation energy 40.8 ± 2.2 kcal/mol

C[CH:1](c1ccc(Cl)c[cH:4]1)[N:2]=[N+]=[N-:3]>>C/[CH:1]=C1/C=CC(Cl)=C[CH:4]1[N:3]=[N+]=[N-:2]
broken C1-N2; formed N3-C4
ΔE 29.2 ± 0.8 kcal/mol   activation energy 40.8 ± 0.8 kcal/mol

Clc1ccc([CH:2]([CH3:1])[N:3]=[N+]=[N-:4])cc1>>Clc1ccc([CH:2]=[CH2:1])cc1.[N+](=[N-:3])=[NH:4]
broken C1-H5, C2-N3; formed N4-H5
ΔE 18.5 ± 0.8 kcal/mol   activation energy 42.2 ± 0.8 kcal/mol

C[CH:1](N=[N+]=[N-:2])c1ccc(Cl)cc1>>C/[C:1](=N/N=[NH:2])c1ccc(Cl)cc1
broken C1-H3; formed N2-H3
ΔE 10.4 ± 0.8 kcal/mol   activation energy 60.9 ± 0.8 kcal/mol

C[CH:1](N=[N+]=[N-:2])[c:3]1ccc(Cl)cc1>>C/[CH:1]=N\N=[N:2]/[c:3]1ccc(Cl)cc1
broken C1-C3; formed N2-C3
ΔE 19.4 ± 0.8 kcal/mol   activation energy 61.7 ± 0.9 kcal/mol

CC(C)(F)[CH3:1].S=C1C[C:3]1=[CH2:2]>>CC(C)(F)[CH2:1][C:3]1([CH3:2])CC1=S
broken C1-H4; formed C1-C3, H4-C2
ΔE -33.6 ± 0.7 kcal/mol   activation energy 53.6 ± 2.1 kcal/mol

C1C(=[CH2:2])C1=[S:3].CC(C)(F)[CH3:1]>>CC(C)(F)[CH2:1][S:3]C1=C([CH3:2])C1
broken C1-H4; formed C1-S3, H4-C2
ΔE -19.0 ± 0.7 kcal/mol   activation energy 54.3 ± 0.8 kcal/mol

C1C(=[CH2:2])C1=[S:3].CC(C)(F)[CH3:1]>>CC(C)(F)[CH2:1][CH2:2]C1=C([SH:3])C1
broken C1-H4; formed C1-C2, H4-S3
ΔE -17.9 ± 0.7 kcal/mol   activation energy 56.4 ± 0.7 kcal/mol

C=C1C[C:2]1=[S:3].CC(C)(F)[CH3:1]>>C=C1C[C:2]1([CH2:1]C(C)(C)F)[SH:3]
broken C1-H4; formed C1-C2, H4-S3
ΔE -26.7 ± 0.7 kcal/mol   activation energy 64.7 ± 0.7 kcal/mol

CC(C)(F)[CH3:1].S=C1C[C:3]1=[CH2:2]>>CC(C)(F)[CH2:1][CH2:2][CH:3]1CC1=S
broken C1-H4; formed C1-C2, H4-C3
ΔE -30.9 ± 0.7 kcal/mol   activation energy 76.6 ± 0.7 kcal/mol

O[B:5](O)[CH2:1][CH2:2][N:3]=[N+]=[N-:4]>>O[B:5](O)[N:4]=[N+]=[N-:3].[CH2:1]=[CH2:2]
broken C1-B5, C2-N3; formed N4-B5
ΔE -0.5 ± 0.6 kcal/mol   activation energy 39.4 ± 0.6 kcal/mol

[N-]=[N+:3]=[N:2][CH2:1]CB(O)O>>N#[N:3].OB(O)C[CH:1]=[NH:2]
broken C1-H4, N2-N3; formed N2-H4
ΔE -57.9 ± 0.6 kcal/mol   activation energy 41.8 ± 2.1 kcal/mol

OB(O)[CH2:1][CH2:2][N:3]=[N+]=[N-:4]>>OB(O)[CH:1]=[CH2:2].[N+](=[N-:3])=[NH:4]
broken C1-H5, C2-N3; formed N4-H5
ΔE 18.5 ± 0.6 kcal/mol   activation energy 43.3 ± 0.6 kcal/mol

OB(O)C[CH2:1]N=[N+]=[N-:2]>>OB(O)C/[CH:1]=N/N=[NH:2]
broken C1-H3; formed N2-H3
ΔE 9.1 ± 0.6 kcal/mol   activation energy 61.6 ± 0.6 kcal/mol

OB(O)C[CH2:1]N=[N+]=[N-:2]>>OB(O)C/[CH:1]=N\N=[NH:2]
broken C1-H3; formed N2-H3
ΔE 10.7 ± 0.6 kcal/mol   activation energy 62.5 ± 0.6 kcal/mol

C=CC[NH:2]C(CN)=[O:1]>>C=CC/[N:2]=C(\CN)[OH:1]
broken N2-H3; formed O1-H3
ΔE 17.7 ± 0.6 kcal/mol   activation energy 53.8 ± 0.6 kcal/mol

C=CCNC([CH2:1]N)=[O:2]>>C=CCN/C(=[CH:1]\N)[OH:2]
broken C1-H3; formed O2-H3
ΔE 26.2 ± 0.6 kcal/mol   activation energy 66.7 ± 0.6 kcal/mol

NC[C:1](N[CH2:3]C=[CH2:4])=[O:2]>>NC[C:1]1([OH:2])N[CH:3]=C[CH2:4]1
broken C3-H5; formed C1-C4, O2-H5
ΔE 3.5 ± 0.6 kcal/mol   activation energy 67.7 ± 0.6 kcal/mol

C=CC[NH:2]C(=O)[CH2:1]N>>C=CC[NH2+:2]/C([O-])=[CH:1]/N
broken C1-H3; formed N2-H3
ΔE 45.8 ± 0.6 kcal/mol   activation energy 76.3 ± 0.6 kcal/mol

NCC(=[O:1])[NH:2]C[CH:3]=[CH2:4]>>NCC1=[N:2]C[CH2:3][CH2:4][O:1]1
broken N2-H5; formed O1-C4, C3-H5
ΔE 4.0 ± 0.6 kcal/mol   activation energy 79.1 ± 0.6 kcal/mol

C=CC[NH:3][C:2](=O)[CH2:1]N>>C=CC[N:3]=[C:2]=O.N[CH3:1]
broken C1-C2, N3-H4; formed C1-H4
ΔE 21.8 ± 0.6 kcal/mol   activation energy 105.9 ± 0.6 kcal/mol

N#C[C@@:1]12CC[C@@H:2]1[CH2:3][O:4]2>>N#C[C:1]1=[CH:2]CC1.[CH2:3]=[O:4]
broken C1-O4, C2-C3
ΔE 10.6 ± 0.6 kcal/mol   activation energy 56.3 ± 2.1 kcal/mol

CC[CH:1](C)[N:2]=[N+:3]=[N-]>>CC[C:1](C)=[NH:2].N#[N:3]
broken C1-H4, N2-N3; formed N2-H4
ΔE -53.5 ± 0.5 kcal/mol   activation energy 41.1 ± 2.1 kcal/mol

C[CH:1]([N:2]=[N+:3]=[N-])[CH2:4]C>>C/[CH:1]=[N:2]/[CH2:4]C.N#[N:3]
broken C1-C4, N2-N3; formed N2-C4
ΔE -46.2 ± 0.5 kcal/mol   activation energy 42.5 ± 2.1 kcal/mol

CC[CH:2]([CH3:1])[N:3]=[N+:4]=[N-]>>CC/[CH:2]=[N:3]/[CH3:1].N#[N:4]
broken C1-C2, N3-N4; formed C1-N3
ΔE -44.2 ± 0.5 kcal/mol   activation energy 42.8 ± 2.1 kcal/mol

C[CH:1]([N:2]=[N+]=[N-:3])[CH2:4]C>>C/[CH:1]=[CH:4]/C.[N+](=[N-:2])=[NH:3]
broken C1-N2, C4-H5; formed N3-H5
ΔE 19.7 ± 0.5 kcal/mol   activation energy 44.9 ± 0.5 kcal/mol

CC[CH:2]([CH3:1])[N:3]=[N+]=[N-:4]>>CC[CH:2]=[CH2:1].[N+](=[N-:3])=[NH:4]
broken C1-H5, C2-N3; formed N4-H5
ΔE 22.2 ± 0.5 kcal/mol   activation energy 45.0 ± 0.5 kcal/mol

CC[CH:1](C)N=[N+]=[N-:2]>>CC/[C:1](C)=N/N=[NH:2]
broken C1-H3; formed N2-H3
ΔE 9.3 ± 0.5 kcal/mol   activation energy 59.8 ± 0.5 kcal/mol